Calculated reactions, lowest barriers found (gas phase, no zero-point energy; products apart)

# C=C/C=N/C(=C)C

| product | barrier (kJ/mol) | reaction energy (kJ/mol) |
|---|---|---|
| C=CC1CC(C)=N1 | 159 ± 2 | 27 ± 2 |
| CC1=NC=CCC1 | 211 ± 9 | -81 ± 2 |

# OCC/N=C/C=C\C(F)F

| product | barrier (kJ/mol) | reaction energy (kJ/mol) |
|---|---|---|
| OCCN/C=C\C=C(F)F | 161 ± 3 | 18 ± 3 |
| C=NC/C=C\C(F)F.C=O | 227 ± 3 | 113 ± 3 |
| C=C/N=C/C=C\C(F)F.O | 282 ± 3 | 40 ± 3 |
| OC/C=N/C=C\CC(F)F | 301 ± 3 | -23 ± 3 |
| OC1CN1/C=C\CC(F)F | 304 ± 3 | 51 ± 3 |

# C=CC(=N)CC=C=C=O

| product | barrier (kJ/mol) | reaction energy (kJ/mol) |
|---|---|---|
| C=C/C(N)=C\C=C=C=O | 223 ± 3 | -24 ± 3 |
| C=CC(=N)/C=C\C=C=O | 259 ± 3 | -79 ± 3 |
| C=Cc1ccc(C=O)[nH]1 | 294 ± 9 | -233 ± 3 |

# FC(F)(F)/C=C/C=N\C1CCC1

| product | barrier (kJ/mol) | reaction energy (kJ/mol) |
|---|---|---|
| FC(F)(F)C/C=C\N=C1CCC1 | 143 ± 4 | -39 ± 4 |